[4+2] cycloaddition: 10 computed examples (gas phase, electronic energies; relative to separate molecules)

(barrier, reaction energy; kcal/mol)
C=P.CN(C)/C=C/c1ccco1 → CN(C)[C@H]1C=C2OC=C[C@H]2CP1: 11.8 ± 0.9, -20.3 ± 0.8
C1=CCC=C1.CC#CC=C=O → CC1=C=CC(=O)[C@H]2C=CC[C@@H]12: 27.1 ± 0.5, -19.5 ± 0.5
C=CC=C=O.c1ccoc1 → O=C1C=CC[C@H]2C=CO[C@@H]12: 29.7 ± 0.4, -27.7 ± 0.4
CN(C)/C=C/CF.c1ccncc1 → CN(C)[C@H]1[C@H](CF)[C@H]2C=C[C@@H]1N=C2: 38.0 ± 1.0, 1.4 ± 0.9
C=CC=C=O.c1ccncc1 → O=C1C=CC[C@H]2C=NC=C[C@@H]12: 39.2 ± 0.8, -15.7 ± 0.8
CCC=C=O.c1ccncc1 → CC[C@H]1C(=O)[C@@H]2C=C[C@H]1C=N2: 39.5 ± 0.8, -9.8 ± 0.8
O=C=CCF.c1ccncc1 → O=C1[C@H]2C=C[C@H](C=N2)[C@H]1CF: 40.5 ± 0.8, -9.4 ± 0.8
O=C=Cc1cccs1.c1c[nH]cn1 → O=C=C[C@]12SC=C[C@H]1[C@H]1C=N[C@@H]2N1: 42.2 ± 0.9, 16.6 ± 0.9
O=C=Cc1cccs1.Oc1ccccc1 → O=C1C=C2SC=C[C@H]2[C@@H]2C=CC=C[C@]12O: 44.0 ± 1.1, -0.9 ± 1.1
CN(C)/C=C\Cl.Oc1ccccc1 → CN(C)[C@H]1[C@H]2C=C[C@H](C(O)=C2)[C@H]1Cl: 46.3 ± 0.9, 7.8 ± 0.9